Calculated start, saddle point and product (electronic energies, gas phase; machine-learned potential, ±0.6 kcal/mol)

COC(=O)P1CCCC1 → COP1CCCC1.[C-]#[O+] (loss of carbon monoxide)

20
reactant, positions in Å
C 0.9 -2.6 -1.0
O 0.8 -1.6 -2.0
C -0.1 -0.6 -1.7
O -0.3 0.3 -2.5
P -1.0 -0.6 -0.0
C 0.5 -0.1 1.1
C 0.2 1.3 1.5
C -0.4 2.0 0.4
C -1.6 1.1 -0.1
H 1.6 -2.4 -0.2
H 1.4 -3.4 -1.6
H -0.0 -3.0 -0.6
H 0.6 -0.8 1.9
H 1.4 -0.2 0.5
H 1.2 1.8 1.8
H -0.4 1.3 2.4
H 0.2 2.2 -0.4
H -0.8 3.0 0.7
H -2.0 1.4 -1.1
H -2.4 1.2 0.6

20
transition state, 55 kcal/mol above the reactant
C 1.0 -2.8 -0.5
O 0.4 -1.8 -1.2
C -0.2 -0.1 -2.1
O 0.2 0.3 -3.1
P -0.8 -0.6 -0.4
C 0.5 -0.1 0.8
C 0.1 1.2 1.5
C -0.5 2.1 0.4
C -1.6 1.2 -0.3
H 2.0 -2.4 -0.0
H 1.3 -3.6 -1.2
H 0.4 -3.2 0.3
H 0.6 -0.9 1.5
H 1.4 0.0 0.2
H 1.0 1.7 1.9
H -0.6 1.1 2.3
H 0.2 2.4 -0.4
H -1.0 3.0 0.8
H -2.0 1.6 -1.2
H -2.5 1.1 0.4

20
product, -1 kcal/mol relative to the reactant
C 0.6 -2.3 -1.2
O 0.1 -1.0 -0.9
C 0.6 0.9 -3.2
O 0.8 0.0 -3.9
P -0.9 -0.9 0.4
C 0.3 -0.3 1.7
C 0.2 1.2 1.8
C -0.3 1.7 0.4
C -1.5 0.8 0.1
H 1.4 -2.6 -0.5
H 1.0 -2.3 -2.2
H -0.2 -3.1 -1.2
H 0.2 -0.8 2.6
H 1.3 -0.6 1.3
H 1.2 1.7 2.0
H -0.5 1.5 2.6
H 0.4 1.6 -0.3
H -0.6 2.8 0.5
H -1.8 0.9 -0.9
H -2.3 1.0 0.8

Changing bonds at start, saddle and product (Å; atoms numbered as listed): O2–C3 1.35, 2.02, 3.05; C3–P5 1.87, 1.86, 4.33; O2–P5 2.78, 1.93, 1.66